Calculated reaction energies (electronic energies, gas phase; closed-shell steps only; ±0.7 kcal/mol)

C[SiH2:2][C:1]1=C[C:4]12C=[N:3]N=C2F>>C[SiH:2]=[C:1]=C[c:4]1c[nH:3]nc1F
broken C1-C4, Si2-H5; formed H5-N3
reaction energy -16.1 kcal/mol

C[SiH2:2][C:1]1=C[C:4]12C=N[N:3]=C2F>>C[SiH:2]=[C:1]=C[c:4]1cn[nH:3]c1F
broken C1-C4, Si2-H5; formed H5-N3
reaction energy -11.7 kcal/mol